Computed reactions, easiest found (gas phase, no zero-point energy; relative to separate molecules; products apart, ions in contact; machine-learned potential)

OC1=C[C@@H]2O[C@@H](Br)[C@]2(Cl)CN1

| product | reaction energy (kJ/mol) | barrier (kJ/mol) | kind |
|---|---|---|---|
| O=CC1(Cl)C=CC(O)=[NH+]C1.[Br-] | 42 ± 3 | 61 ± 3 | loss of bromide |
| O=C[C@]1(Cl)CNC(O)=C[C@@H]1Br | -72 ± 3 | 81 ± 4 |  |
| O=C1C[C@@H]2O[C@@H](Br)[C@]2(Cl)CN1 | -82 ± 3 | 189 ± 3 | [1,3] hydrogen shift |

* * *

C/C=C(\CBr)C(C)(N)CSC

| product | reaction energy (kJ/mol) | barrier (kJ/mol) | kind |
|---|---|---|---|
| Br.C=CC(=C)C(C)(N)CSC | 90 ± 3 | 167 ± 3 | loss of hydrogen bromide |
| C/C=C(\CBr)C(C)(C)N.C=S | 108 ± 3 | 341 ± 9 |  |
| CSC[C@@](C)(N)[C@@H]1[C@@H](C)[C@@H]1Br | 38 ± 3 | 347 ± 3 |  |
| C/C=C(\CBr)C(C)=N.CSC | 60 ± 3 | 359 ± 9 |  |
| C/C=C\CBr.CSCC(C)=N | 67 ± 3 | 409 ± 3 |  |

* * *

CSC1(S)CO1.ClC1(Br)C=CC1

| product | reaction energy (kJ/mol) | barrier (kJ/mol) | kind |
|---|---|---|---|
| CS[C@@]1(S[C@H]2C[C@](Cl)(Br)C2)CO1 | -125 ± 4 | 192 ± 4 | addition |